Calculated relative energies of isomers, eV (gas phase, electronic energies; best shapes found; from a machine-learned potential, ±0.03 eV)

CC1(C)CN=CC(=O)C1  0.00
CC1(C)C=NCC(=O)C1  0.01
CC1(C)C=NC=C(O)C1  0.31
CC1=CN=CC(C)(O)C1  0.34
CC1(C)C=C(O)C=NC1  0.37
C[C@]12C[C@H](O)C=N[C@H]1C2  0.91
CC(C)(C)/C=N\C=C=O  1.25
CC1(C)C[C@]2(O)[C@@H]3[C@H]1N32  1.44